Easiest reactions found, calculated (gas phase, electronic energies; products apart; closed-shell steps only; from a machine-learned potential)

S=C(Br)C1CS1
- BrC1=CCSS1: ΔE = -10.9 ± 0.4 kcal/mol; activation energy 40.1 ± 2.0 kcal/mol
- S=C1SCC1Br: ΔE = -7.7 ± 0.4 kcal/mol; activation energy 41.9 ± 0.4 kcal/mol
- Br.S=C=C1CS1: ΔE = 33.5 ± 0.4 kcal/mol; activation energy 46.9 ± 0.4 kcal/mol
- BrC1=CSCS1: ΔE = -9.5 ± 0.4 kcal/mol; activation energy 48.7 ± 0.5 kcal/mol
- Br[C@@]12SC[C@@H]1S2: ΔE = 8.8 ± 0.4 kcal/mol; activation energy 49.5 ± 0.4 kcal/mol
- S=CCC(=S)Br: ΔE = 3.6 ± 0.4 kcal/mol; activation energy 54.8 ± 2.0 kcal/mol
- C=C(S)C(=S)Br: ΔE = 1.3 ± 0.4 kcal/mol; activation energy 61.4 ± 2.1 kcal/mol

CN1CN(C)C(S)=C=N1
- CN1CN(C)C(=S)C=N1: ΔE = -60.3 ± 0.6 kcal/mol; activation energy 6.9 ± 0.6 kcal/mol

C/C=C(\C(C)N)C(C)(C)C
- C=C/C(=C/C)C(C)(C)C.N: ΔE = 16.7 ± 0.7 kcal/mol; activation energy 56.1 ± 0.7 kcal/mol
- C/C=C/C(C)(C)C.CC=N: ΔE = 14.3 ± 0.7 kcal/mol; activation energy 98.6 ± 0.7 kcal/mol

C=C1N=CN(N)C(C(C)O)=N1
- C=C1N=CN(N)C(C(C)=O)N1: ΔE = 5.0 ± 0.8 kcal/mol; activation energy 46.8 ± 0.8 kcal/mol
- C=C=N/C=N/N.CC(O)C#N: ΔE = 43.6 ± 0.8 kcal/mol; activation energy 56.8 ± 0.8 kcal/mol

C=COC(=C=NC)CO
- C=COC#CNC.C=O: ΔE = 39.1 ± 0.7 kcal/mol; activation energy 48.3 ± 0.6 kcal/mol
- CN=C=C1COC(C)O1: ΔE = -15.4 ± 0.6 kcal/mol; activation energy 54.6 ± 0.6 kcal/mol
- CC=O.CN=C=C=CO: ΔE = 5.4 ± 0.6 kcal/mol; activation energy 57.2 ± 0.7 kcal/mol
- CC1O/C(=C\O)[C]N1C: ΔE = -14.1 ± 0.6 kcal/mol; activation energy 59.1 ± 0.7 kcal/mol
- C/N=C1/C(=C\O)OC1C: ΔE = -20.4 ± 0.6 kcal/mol; activation energy 61.2 ± 0.6 kcal/mol
- C/N=C1\CCO\C1=C\O: ΔE = -41.5 ± 0.6 kcal/mol; activation energy 64.4 ± 2.1 kcal/mol
- C=COC=C=NC.C=O: ΔE = 21.3 ± 0.6 kcal/mol; activation energy 68.2 ± 0.7 kcal/mol
- C=COC1CO/C1=N\C: ΔE = -15.5 ± 0.6 kcal/mol; activation energy 70.7 ± 0.6 kcal/mol

C[NH+]1C([O-])=C(F)C(=O)N1F
- C[N+]1=NC(=O)C(F)=C1[O-].F: ΔE = -30.2 ± 0.7 kcal/mol; activation energy 26.2 ± 2.1 kcal/mol